CS(=O)CC(N)=O with 7 partners: lowest calculated barriers found (gas phase, no zero-point energy; relative to separate molecules; closed-shell steps only; ±0.03 eV)

barrier and reaction energy in eV
nitrone → CN(O)COC(=N)CS(C)=O   0.43   +0.05
methanethiol → CSC(N)(O)CS(C)=O   1.50   +0.26
formic acid → C[S+](/C=C(/N)[O-])OC(O)O   1.73   +0.80
hydrogen cyanide → CS(=O)/C=C(\N)OC=N   1.87   +0.66
ammonia → CS(=O)CC(N)(N)O   1.99   +0.22
2-methoxybutadiene → COC1=CCC(N)(CS(C)=O)OC1   2.13   -0.16
methyl vinyl ether → COCCO[S+](C)/C=C(\N)[O-]   3.00   +0.64